Calculated reactions, lowest barriers found (gas phase, electronic energies; reactants and products apart)

Reactions of C[C@@H](S)N/C=C\[C@@](C)(S)C#N
- C/C(C#N)=C\C=N\C(C)S.S: Ea = 31.8 ± 0.8 kcal/mol, ΔE 10.7 ± 0.8 kcal/mol
- C[C@@H](S)/N=C/C[C@@](C)(S)C#N: Ea = 38.4 ± 0.8 kcal/mol, ΔE -2.8 ± 0.8 kcal/mol
- C=CS.CC(S)(C#N)CC=N: Ea = 61.3 ± 0.8 kcal/mol, ΔE 21.0 ± 0.8 kcal/mol
- C[C@@H](S)N/C=C\[C@@]1(C)SC1=N: Ea = 65.8 ± 0.8 kcal/mol, ΔE 14.6 ± 0.8 kcal/mol
Reactions of BrC#CC1CC1.CC(C)NC=O
- CC(C)NC(O)C(Br)=C=C1CC1: Ea = 45.5 ± 0.8 kcal/mol, ΔE 4.2 ± 0.8 kcal/mol
- CC(C)/N=C\O/C(=C/Br)C1CC1: Ea = 50.8 ± 0.8 kcal/mol, ΔE -19.3 ± 0.8 kcal/mol
- CC(C)NC1CCC=C=C(Br)O1: Ea = 60.8 ± 0.9 kcal/mol, ΔE -7.5 ± 0.9 kcal/mol
Reactions of C=C1[C@H]2[C@@H]1NO[C@@H]2Cl
- C=C(C=N)CC(=O)Cl: Ea = 35.6 ± 0.6 kcal/mol, ΔE -64.5 ± 0.6 kcal/mol
- C#C[C@@H]1C[C@@H](Cl)ON1: Ea = 82.7 ± 2.1 kcal/mol, ΔE -1.9 ± 0.6 kcal/mol
Reactions of CC1(O)ON1P.N=CC1CC1
- CC(=O)N(O)P.N=CC1CC1: Ea = 16.0 ± 0.8 kcal/mol, ΔE -23.7 ± 0.8 kcal/mol